[R]C1=CC(=O)NC1=O with hydrogen fluoride (addition): calculated barriers for 13 substituents R (electronic energies, gas phase; relative to separate molecules; closed-shell steps only; lowest routes found; ±0.03 eV)

R = fluoromethyl: F.O=C1C=C(CF)C(=O)N1 → O=C1CC(F)(CF)C(=O)N1

barrier, eV
COC(=O)C1=CC(=O)NC1=O.F → COC(=O)C1(F)CC(=O)NC1=O: 2.40
F.O=C1C=C(S)C(=O)N1 → O=C1CC(F)(S)C(=O)N1: 2.21
F.O=C1C=C(C(F)F)C(=O)N1 → O=C1CC(F)(C(F)F)C(=O)N1: 2.25
F.N#CCC1=CC(=O)NC1=O → N#CCC1(F)CC(=O)NC1=O: 2.38
F.O=C1C=CC(=O)N1 → O=C1CC(F)C(=O)N1: 2.27
F.O=C1C=C(C2CC2)C(=O)N1 → O=C1CC(F)(C2CC2)C(=O)N1: 2.05
C=CC1=CC(=O)NC1=O.F → C=CC1(F)CC(=O)NC1=O: 2.21
F.NCC1=CC(=O)NC1=O → NCC1(F)CC(=O)NC1=O: 2.08
F.O=C1C=C(C(F)(F)F)C(=O)N1 → O=C1CC(F)(C(F)(F)F)C(=O)N1: 2.39
F.O=C1C=C(OC(F)(F)F)C(=O)N1 → O=C1CC(F)(OC(F)(F)F)C(=O)N1: 2.11
CS(=O)(=O)C1=CC(=O)NC1=O.F → CS(=O)(=O)C1(F)CC(=O)NC1=O: 2.25
CC(C)C1=CC(=O)NC1=O.F → CC(C)C1(F)CC(=O)NC1=O: 2.10
F.O=C1C=C(CF)C(=O)N1 → O=C1CC(F)(CF)C(=O)N1: 2.24